Lowest calculated barriers found (gas phase, no zero-point energy; reactants and products apart; closed-shell steps only)

C[C@@H](O)[C@](C)(O)OP

| product | reaction energy (kcal/mol) | barrier (kcal/mol) |
|---|---|---|
| CC(=O)C(C)O.OP | 8 ± 1 | 44 ± 1 |
| C=C(O)C(C)O.OP | 22 ± 1 | 51 ± 1 |
| C=CC(C)(O)OP.O | 18 ± 1 | 74 ± 1 |
| C.CC(O)C(=O)OP | -1 ± 1 | 82 ± 1 |

---

CC1=C(C2=NOC2)CC1

| product | reaction energy (kcal/mol) | barrier (kcal/mol) |
|---|---|---|
| C=C(C)C(=C)C1=NOC1 | -5 ± 1 | 37 ± 1 |
| C=C1CC/C1=C1\CON1 | 17 ± 1 | 42 ± 1 |
| CON=C=C1CC=C1C | 18 ± 1 | 99 ± 1 |

---

CCON(CC)CNC

| product | reaction energy (kcal/mol) | barrier (kcal/mol) |
|---|---|---|
| C/C=N/CNC.CCO | -20 ± 1 | 61 ± 1 |
| C=C.CCONCNC | 24 ± 1 | 74 ± 1 |

---

FC[C@@H]1CCC[C@@H]2CB[C@]12F

| product | reaction energy (kcal/mol) | barrier (kcal/mol) |
|---|---|---|
| C[C@H]1C[C@H]2B[C@]1(F)[C@H](CF)C2 | -15 ± 1 | 37 ± 1 |

---

CCOC(O)Br.CNOC(O)O

| product | reaction energy (kcal/mol) | barrier (kcal/mol) |
|---|---|---|
| CCO.CNO[C@@H](O)O[C@H](O)Br | 7 ± 1 | 67 ± 1 |
| CCO.CNOC(O)(O)C(O)Br | -4 ± 1 | 102 ± 2 |

---

C=C/C=C\F.C=CCCCF

| product | reaction energy (kcal/mol) | barrier (kcal/mol) |
|---|---|---|
| FCCC[C@@H]1CCC=C[C@H]1F | -45 ± 1 | 27 ± 1 |
| C=CC(CF)C/C=C/CCF | -21 ± 1 | 40 ± 1 |

---

CCCNC(OC)=C1CC1

| product | reaction energy (kcal/mol) | barrier (kcal/mol) |
|---|---|---|
| CCCN=C=C1CC1.CO | 25 ± 1 | 61 ± 1 |
| C=CC.COC(N)=C1CC1 | 18 ± 1 | 81 ± 1 |

---

C=CNC(OC)C(=C)CCl

| product | reaction energy (kcal/mol) | barrier (kcal/mol) |
|---|---|---|
| C=C1CC[C@@H](Cl)N[C@H]1OC | -21 ± 1 | 35 ± 1 |
| C=CN/C=C(/C)CCl.C=O | 8 ± 1 | 53 ± 1 |
| CO[C@@H]1N[C@H](C)C/C1=C\Cl | -15 ± 1 | 57 ± 1 |
| CO[C@@H]1N=CC[C@@]1(C)CCl | -24 ± 1 | 73 ± 1 |